Isomers, calculated energies in kJ/mol (gas phase, no zero-point energy; best shapes found)

CNC1(C)CC(=O)CO1 < C/N=C(\C)CC(=O)CO < C/N=C(/C)CC(=O)CO < CNC1(C)CC(O)=CO1 < CN1[C@@]2(O)CO[C@]1(C)C2
0, 23 ± 3, 33 ± 3, 57 ± 3, 89 ± 3

CCN(C)/C(C)=C/C=C\C=N < CCN(C)C(C)=C=C/C=C\N < CCN(C)C(C)=C=CC1CN1
0, 64 ± 3, 148 ± 3

CC(N)CC(=O)O < CC(=O)OC(C)N < C=C(O)OC(C)N
0, 8 ± 2, 120 ± 2

N#CNc1ccsc1 < N#CNC1=CC(=S)C1 < N#CNC1=CCC1=S < N#CSC1C=CC1=N < N#C/N=C1/C=CC1S < N#CNC1C=CC1=S < N#CNC1=C[C@@H]2S[C@H]12
0, 138 ± 2, 145 ± 2, 153 ± 2, 161 ± 2, 169 ± 2, 226 ± 2

CCC1=NCC(C)(O)C1=O < CC/C(=N/C)C(=O)C(C)=O < C=C(O)C(=O)/C(CC)=N\C
0, 75 ± 3, 80 ± 3

CC(N)CC=S < C/C=C/C(N)S < CC(N)/C=C/S < C[C@@H]1N[C@H]1CS < CC([NH3+])/[C-]=C/S
0, 2 ± 2, 4 ± 2, 41 ± 2, 283 ± 2

N#CC#CCC(=O)Br < N#CC#CC(=O)CBr < N#CC#C/C(O)=C/Br < N#CC#C/C(O)=C\Br < [NH+]#CC#C/C([O-])=C\Br < O=C1C#CN=C1CBr
0, 45 ± 2, 59 ± 2, 74 ± 2, 306 ± 9, 360 ± 3

CC(C)OC#CNC(N)S < CC(C)O/C=[C-]/[NH+]=C(\N)S < CC(C)OC#CNC([NH3+])[S-]
0, 8 ± 3, 69 ± 3

CC/C(=C\N=C(/C)NC)OC < CCC(/C=N\C(C)=N/C)OC < CC[C@@H](OC)[C@H]1CC(NC)=N1 < C=C(/N=C\C(CC)OC)NC < C=C([N-]/C=C(\CC)OC)[NH2+]C
0, 36 ± 3, 47 ± 3, 62 ± 3, 212 ± 3

CNC(=O)/C(F)=C(C)\N=N\N < CNC(=O)/C(F)=C(/C)NN=N < CN/C(O)=C(F)/C(C)=N\N=N < CN[C@@]1(N)O[C@]1(F)C1(C)N=N1
0, 2 ± 3, 83 ± 3, 111 ± 3